Lowest calculated barriers found (gas phase, no zero-point energy; products apart; closed-shell steps only)

CC(=O)CCC(=O)C(=O)O
→ CC(=O)CCC1(O)OC1=O: barrier 1.59 ± 0.02 eV, energy change +1.29 ± 0.02 eV
→ CC(=O)CCC(=O)O.[C-]#[O+]: barrier 2.57 ± 0.02 eV, energy change -0.06 ± 0.02 eV
→ CCC(C)=O.O=C=O.[C-]#[O+]: barrier 2.99 ± 0.02 eV, energy change -0.22 ± 0.02 eV
→ CC(=O)C/C=C(\O)C(=O)O: barrier 3.41 ± 0.02 eV, energy change +0.25 ± 0.02 eV
→ CC(=O)CCC=O.O=C=O: barrier 3.42 ± 0.02 eV, energy change -0.26 ± 0.02 eV
→ CC(=O)CC=C=O.O=CO: barrier 3.86 ± 0.02 eV, energy change +1.24 ± 0.02 eV

O=C(O)C(=O)C[SiH3]
→ O=C1C[SiH2]OC1O: barrier 2.26 ± 0.02 eV, energy change -0.75 ± 0.02 eV
→ O=C1C[SiH2]OC1=O.[H][H]: barrier 2.39 ± 0.02 eV, energy change +0.01 ± 0.02 eV
→ O=CC(=O)C[SiH2]O: barrier 2.52 ± 0.02 eV, energy change -0.80 ± 0.02 eV
→ O=C(O)/C(O)=C/[SiH3]: barrier 2.92 ± 0.02 eV, energy change +0.17 ± 0.02 eV
→ C=[SiH2].O=CC(=O)O: barrier 2.99 ± 0.02 eV, energy change +2.26 ± 0.02 eV
→ O=C=O.O=CC[SiH3]: barrier 3.45 ± 0.02 eV, energy change -0.18 ± 0.02 eV
→ O=C1C[SiH2]C1(O)O: barrier 3.63 ± 0.09 eV, energy change +1.10 ± 0.02 eV

CC(C)(C)CC(=O)C(=O)O
→ CC(C)(C)CC(=O)O.[C-]#[O+]: barrier 2.67 ± 0.02 eV, energy change 0.00 ± 0.02 eV
→ CC(C)(C)C.O=C=O.[C-]#[O+]: barrier 3.00 ± 0.02 eV, energy change -0.25 ± 0.02 eV
→ CC(C)(C)/C=C(\O)C(=O)O: barrier 3.34 ± 0.02 eV, energy change +0.19 ± 0.02 eV
→ CC(C)(C)CC=O.O=C=O: barrier 3.42 ± 0.02 eV, energy change -0.18 ± 0.02 eV
→ CC1(C)CC(=O)C(O)(O)C1: barrier 3.80 ± 0.02 eV, energy change +0.21 ± 0.02 eV